Calculated reactions, lowest barriers found (gas phase, electronic energies; relative to separate molecules; closed-shell steps only; from a machine-learned potential)

reaction, reaction energy, barrier (eV)
C=CC(F)ON.N#COC1CC1>>N=C(C/C=C(\F)ON)OC1CC1,-1.11 ± 0.04,1.60 ± 0.04
C=CC(F)ON.N#COC1CC1>>NO/C(F)=C\C/N=C/OC1CC1,-0.61 ± 0.04,1.94 ± 0.04
C=CC(F)ON.N#COC1CC1>>NO/C(F)=C/C/N=C/OC1CC1,-0.63 ± 0.04,2.05 ± 0.04
CCCC(C)=N.O=C1OC2=CON12>>CCC/C(C)=[NH+]\C([O-])=N/OC=C=O,-2.32 ± 0.04,0.01 ± 0.04
CCCC(C)=N.O=C1OC2=CON12>>C=C(CCC)NC1(O)OC2=CON21,-0.24 ± 0.04,1.26 ± 0.04
CCP1CC(C)ON1>>CCP1(=N)CC(C)O1,-1.69 ± 0.02,2.25 ± 0.09
CCP1CC(C)ON1>>C/C=P/CC(C)ON,+1.19 ± 0.02,2.69 ± 0.02
CCP1CC(C)ON1>>CC/P=C\C(C)ON,+1.23 ± 0.03,3.06 ± 0.03
CCP1CC(C)ON1>>C/C=C/P(CC)NO,+0.65 ± 0.03,3.38 ± 0.03
CCP1CC(C)ON1>>CCP1C[C-](C)O[NH2+]1,+3.31 ± 0.02,3.39 ± 0.02